Computed reactions and their energies (gas phase, electronic energies; relative to separate molecules; from a machine-learned potential, ±0.03 eV)

{
 "reactant": "C=C(C(=O)CO)C(=S)CN",
 "reactions_ev": [
  {
   "product": "O=C(CO)C1=C([S-])C[NH2+]C1",
   "reaction_energy": 0.1,
   "type": "ring closure (ring of 5)"
  },
  {
   "product": "C=C1C(=O)COC1(S)CN",
   "reaction_energy": -0.3
  }
 ]
}

{
 "reactant": "CN(S)P(C)C",
 "reactions_ev": [
  {
   "product": "C[NH+]([S-])P(C)C",
   "reaction_energy": 0.52,
   "type": "[1,2] hydrogen shift"
  }
 ]
}

{
 "reactant": "C=CC(=S)/C(C)=N/C",
 "reactions_ev": [
  {
   "product": "C/N=C(\\C)C1=CCS1",
   "reaction_energy": 0.06,
   "type": "ring closure (ring of 4)"
  },
  {
   "product": "C=C/C(S)=C(/C)N=C",
   "reaction_energy": 0.14,
   "type": "[1,5] hydrogen shift"
  },
  {
   "product": "C=C=C(S)/C(C)=N/C",
   "reaction_energy": 0.61,
   "type": "[1,3] hydrogen shift"
  }
 ]
}

{
 "reactant": "C=NC=O.ClCCCCl",
 "reactions_ev": [
  {
   "product": "O/C=N\\CC(CCl)CCl",
   "reaction_energy": -0.91,
   "type": "addition"
  },
  {
   "product": "C/N=C\\OC(CCl)CCl",
   "reaction_energy": -0.35,
   "type": "addition"
  },
  {
   "product": "O=CNCC(CCl)CCl",
   "reaction_energy": -1.54,
   "type": "addition"
  }
 ]
}